Retro-[4+2] cycloaddition, calculated (gas phase, no zero-point energy; products apart; closed-shell steps only)

reaction energy in kcal/mol
CCC1(F)NCOC(O)=C1Cl → C=N.CC/C(F)=C(\Cl)C(=O)O: 21.2 ± 0.8
CC1=C=COC2(CO2)O1 → CC#CC=O.O=C1CO1: -13.9 ± 0.4
CC1=CCOC(=O)C1C → C=C/C(C)=C\C.O=C=O: -1.4 ± 0.4
CC1OCC(C=O)=CN1C → C=C(C=O)/C=N/C.CC=O: 25.9 ± 0.7
FC1=C2OCSC2CSC1 → C=C(F)C1=CSCO1.C=S: 42.8 ± 0.7
COC1=C(C)NSC(O)C1 → C=C(OC)C(C)=N.OC=S: 11.4 ± 0.7
CC1=NCC=NC1 → C=CN=C.CC#N: 23.3 ± 0.5
CSC1=C2CC1NCO2 → C=N.CSC1=CCC1=O: -34.7 ± 0.6
COCCC1=CCC=CO1 → C#C.C=CC(=O)CCOC: 44.7 ± 0.4
CC1=C(C)OC(C)CO1 → C=CC.CC(=O)C(C)=O: 9.8 ± 0.4
CC1ONC=CS1 → CC=O.N=CC=S: -11.6 ± 0.5
CC1=CCOC(=O)C1C → C=C/C(C)=C/C.O=C=O: -1.8 ± 0.4